Calculated relative energies of isomers, kcal/mol (electronic energies, gas phase; best shapes found; machine-learned potential, ±0.6 kcal/mol)

isomer,energy
C=C1CCCC[SiH]1Br,0.0
C=C1CCCC(Br)[SiH2]1,36.5
C=CC(Br)[SiH2]C(=C)C,55.8
C=CCC(Br)[SiH2]C=C,58.1

isomer,energy
C=CC(=N)C(C)(C)O,0.0
C=CC1(N)OC1(C)C,10.3
C=C=C(N)C(C)(C)O,15.2